Computed barriers and reaction energies (gas phase, no zero-point energy; reactants and products apart; ±0.6 kcal/mol)

C(=[O:3])[OH:4].CC[C:1](SC)=[O:2]>>CC[C:1](SC)([OH:2])[O:3]C=[O:4]
broken O4–H5; formed C1–O3, O2–H5
barrier 16.9 kcal/mol, reaction energy 2.4 kcal/mol

CSC([CH2:1]C)=[O:2].O[CH:4]=[O:3]>>CS/C(=[CH:1]\C)[O:2][CH:4](O)[OH:3]
broken C1–H5; formed O2–C4, H5–O3
barrier 42.7 kcal/mol, reaction energy 21.2 kcal/mol

CSC([CH2:1]C)=[O:2].O[CH:4]=[O:3]>>CS/C(=[CH:1]/C)[O:2][CH:4](O)[OH:3]
broken C1–H5; formed O2–C4, H5–O3
barrier 43.4 kcal/mol, reaction energy 19.8 kcal/mol

* * *

CC[C:4]#C[S:3][CH2:2]C=[CH2:1]>>CC[C:4](=C=[S:3])[CH2:1]C=[CH2:2]
broken C2–S3; formed C1–C4
barrier 21.0 kcal/mol, reaction energy -12.9 kcal/mol

* * *

C=[C:3](/C(S)=[CH:4]\C)[CH2:2]N=[CH2:1]>>C=[C:3]=C(S)[CH:4](C)[CH2:1]N=[CH2:2]
broken C2–C3; formed C1–C4
barrier 34.9 kcal/mol, reaction energy 13.2 kcal/mol

C/C=C(/S)C([CH2:3][N:2]=[CH2:1])=[CH2:4]>>C/C=C(/S)C(=[CH2:3])[CH3:4].[CH:1]#[N:2]
broken C1–H5, N2–C3; formed C4–H5
barrier 45.9 kcal/mol, reaction energy 0.1 kcal/mol

C=NCC(=C)/C([SH:1])=[CH:2]\C>>C=NCC(=C)C(=[S:1])[CH2:2]C
broken S1–H3; formed C2–H3
barrier 54.0 kcal/mol, reaction energy -4.2 kcal/mol

C/C=C(/S)[C:3]([CH2:2]N=[CH2:1])=[CH2:4]>>C/C=C(/S)[C:3]#[CH:4].N([CH3:1])=[CH2:2]
broken C2–C3, C4–H5; formed C1–H5
barrier 69.1 kcal/mol, reaction energy 36.8 kcal/mol

* * *

C[S:3]C([CH2:1]C[NH2:4])=[O:2].F[B:5](F)F>>C[S+:3](/C(=[CH:1]/C[NH2:4])[OH:2])[B-:5](F)(F)F
broken C1–H6, N4–H7; formed O2–H7, S3–B5, N4–H6
barrier 44.6 kcal/mol, reaction energy 8.8 kcal/mol

F[B:3](F)[F:4].NCCC(=O)[S:1][CH3:2]>>NCCC(=O)[S:1][B:3](F)F.[CH3:2][F:4]
broken S1–C2, B3–F4; formed S1–B3, C2–F4
barrier 76.9 kcal/mol, reaction energy 38.9 kcal/mol